Calculated reaction energies (electronic energies, gas phase; reactants and products apart; closed-shell steps only)

reaction, reaction energy (kJ/mol)
CC[C@H](SC)C1=CN(C)[C@H]1O>>CCC(SC)C(=C\O)/C=N/C  -82 ± 3
CC[C@H](SC)C1=CN(C)[C@H]1O>>CCC(/C=C/N(C)C=O)SC  -131 ± 3
CC[C@H](SC)C1=CN(C)[C@H]1O>>CC[C@@H]1SC[C@@H]2[C@@H]1[C@H](O)N2C  -44 ± 3
FC1=CC=C=NS1>>N#C/C=C\C(F)=S  -209 ± 2
CC(C)(C)C=O.COC1(C)SS1>>CO[C@]1(C)SO[C@H](C(C)(C)C)S1  -18 ± 4
N=C1OC(F)CO/C1=C/O>>NC1=C(C=O)OCC(F)O1  -9 ± 3
N=C1OC(F)CO/C1=C/O>>N=C(F)/C(=C\O)OCC=O  59 ± 3
N=C1OC(F)CO/C1=C/O>>N#C/C(=C\O)OCC(O)F  45 ± 3
N=C1OC(F)CO/C1=C/O>>N=C=C(CO)OCC(=O)F  106 ± 3
CN(C)/C(NO)=C(\S)CS>>C=C(S)/C(=N/O)N(C)C.S  33 ± 3
CN(C)/C(NO)=C(\S)CS>>CN(C)C(=N)/C(S)=C/S.O  -153 ± 3
CN(C)/C(NO)=C(\S)CS>>C[NH+](C)/C([N-]O)=C(\S)CS  97 ± 3
CN(C)/C(NO)=C(\S)CS>>CN(C)[C@H](NO)[C@@]1(S)CS1  15 ± 3
C#C/C=C(/C)N.C#CC(N)(N)S>>C#C/C=C(/C)NC(=C)C(N)(N)S  -151 ± 4
C=CCC(=C=C=O)COC>>COCC1C=CCC1=C=O  -124 ± 2
C=CCC(=C=C=O)COC>>CO/C=C1\CCCC1=C=O  -133 ± 2
C=CCC(=C=C=O)COC>>C#C.C=C(C=C=O)COC  94 ± 2
C=CCC(=C=C=O)COC>>COC[C@@]12C#CO[C@@H](C1)C2  270 ± 2
C=CCC(C)F.CC(C#N)CBr>>CC(=C=NCCCC(C)F)CBr  15 ± 4
C=CCC(C)F.CC(C#N)CBr>>C[C@H](F)C[C@@H](C)[C@@](C)(C#N)CBr  -100 ± 4
C=CCC(C)F.CC(C#N)CBr>>C[C@H](F)CCC[C@H](Br)[C@H](C)C#N  -105 ± 4
CC(C)O[C@]1(C)C[C@@H]1F>>C=C(F)C(C)OC(C)C  -55 ± 3
CC(C)O[C@]1(C)C[C@@H]1F>>C=CC.C[C@@]1(O)C[C@@H]1F  73 ± 3
CC(C)O[C@]1(C)C[C@@H]1F>>C/C(F)=C(\C)OC(C)C  -56 ± 3
CC(C)O[C@]1(C)C[C@@H]1F>>CC(=O)C(F)CC(C)C  -135 ± 3
CC(C)O[C@]1(C)C[C@@H]1F>>C=C(OC(C)C)C(C)F  -65 ± 3
CC(C)O[C@]1(C)C[C@@H]1F>>CC(C)OC1(C)C=C1.F  128 ± 3
CSC(=O)/C(O)=C/C(C)O>>C/C=C\C(=O)C(=O)SC.O  40 ± 3
CSC(=O)/C(O)=C/C(C)O>>CS[C@]1(O)C(=O)[C@H]1[C@H](C)O  165 ± 3
CSC(=O)/C(O)=C/C(C)O>>C[SH+]C(=O)/C([O-])=C/C(C)O  193 ± 3
CSC(=O)/C(O)=C/C(C)O>>C.CSC(=O)C(=O)/C=C\O  19 ± 3
CSC(=O)/C(O)=C/C(C)O>>CS/C(O)=C(\O)[C@H]1C[C@H]1O  131 ± 3
CSC(=O)/C(O)=C/C(C)O>>C=C(O)C(=O)SC.CC=O  64 ± 3
OCCC(S)Br.OPC1CC1>>CCC(S)Br.O.O=PC1CC1  -1 ± 3
OCCC(S)Br.OPC1CC1>>OPCCCOCCC(S)Br  -84 ± 3
C[C@]12C=C[C@H](CC1)C2>>C=C.CC1=CC=CC1  120 ± 1
C[C@]12C=C[C@H](CC1)C2>>CC1=C[C@H]2C[C@H]2CC1  36 ± 1
C[C@]12C=C[C@H](CC1)C2>>C[C@@]12CCC=C[C@@H]1C2  37 ± 1
C[C@]12C=C[C@H](CC1)C2>>C=CC1(C)CC=CC1  39 ± 1
C[C@]12C=C[C@H](CC1)C2>>C=C1C=CC(CC)C1  18 ± 1
C[C@]12C=C[C@H](CC1)C2>>CCC1C=C=C(C)C1  274 ± 8